[R]CC#N with methylborane: computed barriers against R (gas phase, no zero-point energy; relative to separate molecules; lowest routes found; from a machine-learned potential, ±0.5 kcal/mol)

R = oxiranyl: BC.N#CCC1CO1 → B[C@H](C#N)[C@H]1CO1.C

barrier, kcal/mol
BC.N#CCBr → BC(Br)C#N.C: 30.8
BC.N#CCCN → BC(C#N)CN.C: 32.2
BC.CCCC#N → BC(C#N)CC.C: 32.5
BC.N#CCC1CO1 → B[C@H](C#N)[C@H]1CO1.C: 32.9
BC.COCCC#N → BC(C#N)COC.C: 33.2
BC.N#CCC#N → BC(C#N)C#N.C: 34.1
BC.N#CCC(F)(F)F → BC(C#N)C(F)(F)F.C: 35.5